Isomers, calculated energies in kJ/mol (electronic energies, gas phase; best shapes found; ±1.5 kJ/mol)

C/C=C/C(F)=C\[SiH](C)O < C[C@@H]1[C@H](O)C(F)=C[Si@H]1C < C[C@@H]1[C@@H]2O[C@]2(F)C[Si@H]1C < C[C@H](C=O)[Si@H](C)/C=C/F
0, 106, 124, 129

[NH2+]=CCC=O < OC1CC=[NH+]1 < NCCC#[O+] < O=CC1C[NH2+]1 < [NH3+]C1C=CO1
0, 73, 85, 86, 142